Calculated reaction path (electronic energies, gas phase; ±0.3 kcal/mol)

C/[O+]=C/CC(C)=O → C=C(C)/[O+]=C/OC ([1,3] shift of a group)

Reactant (Å):
C -1.198 0.225 -2.806
O -0.155 -0.054 -1.805
C -0.090 0.610 -0.753
C 0.913 0.260 0.273
C 0.034 -0.323 1.388
C 0.654 -0.675 2.693
O -1.140 -0.465 1.104
H -1.793 1.070 -2.475
H -0.667 0.426 -3.728
H -1.782 -0.685 -2.872
H -0.789 1.430 -0.601
H 1.621 -0.479 -0.097
H 1.450 1.149 0.606
H 1.489 -1.357 2.535
H -0.090 -1.134 3.337
H 1.053 0.224 3.164

Transition state (Å), 30.3 kcal/mol above it:
C -1.202 0.178 -2.698
O -0.735 -0.619 -1.573
C -0.610 -0.032 -0.435
C 1.204 0.367 0.235
C 0.509 -0.306 1.231
C 0.619 -0.330 2.693
O -0.536 -0.899 0.635
H -1.753 1.042 -2.340
H -0.336 0.475 -3.279
H -1.845 -0.477 -3.272
H -1.123 0.900 -0.238
H 1.497 -0.223 -0.626
H 1.822 1.227 0.454
H 1.125 -1.260 2.970
H -0.359 -0.318 3.169
H 1.234 0.497 3.037

Product (Å), at 3.9 kcal/mol:
C -1.858 -0.288 -2.588
O -0.982 -0.919 -1.596
C -0.440 -0.204 -0.712
C 1.809 0.954 0.657
C 0.961 0.056 1.129
C 0.597 -0.334 2.508
O 0.269 -0.779 0.160
H -1.884 0.786 -2.425
H -1.438 -0.535 -3.554
H -2.834 -0.737 -2.455
H -0.571 0.878 -0.689
H 2.013 1.062 -0.398
H 2.345 1.583 1.351
H 0.829 -1.385 2.676
H -0.468 -0.188 2.688
H 1.161 0.270 3.212

Bond lengths, start to saddle to product (Å; atoms in order): C3–C4 1.48, 1.98, 2.88; C3–O7 2.39, 1.38, 1.26